Isomers by computed energy, kcal/mol (electronic energies, gas phase; best shapes found; from a machine-learned potential, ±0.4 kcal/mol)

CC(=O)CC/C=C/C=O  0.0
CC(=O)CC/C=C\C=O  2.2
C[C@@]12CC[C@@H]1C=COO2  69.8